Calculated reactions, lowest barriers found (electronic energies, gas phase; reactants and products apart; closed-shell steps only; from a machine-learned potential)

**C#COC(=N)Cl.NNCC1=CC1**

| product | barrier (kJ/mol) | reaction energy (kJ/mol) | kind |
|---|---|---|---|
| C#CO.N=C(Cl)N(N)CC1=CC1 | 97 ± 4 | -61 ± 4 |  |
| C#CO[C@](N)(Cl)[C@@H]1C=C1CNN | 135 ± 4 | -111 ± 4 | addition |

**C=C(OC)SS.CC(=N)Cl**

| product | barrier (kJ/mol) | reaction energy (kJ/mol) | kind |
|---|---|---|---|
| C=C(Cl)NC(C)(OC)SS | 161 ± 3 | -40 ± 3 | addition |
| C=C(Cl)NCC(OC)SS | 190 ± 3 | -36 ± 3 | addition |
| COC(C)(/N=C(\C)Cl)SS | 198 ± 3 | -70 ± 3 | addition |
| COC(CCl)(SS)C(C)=N | 211 ± 3 | -67 ± 3 |  |

**O=C1NC(=O)[C@H](c2ccc(C(F)(F)F)cc2)[C@@H]1F**

| product | barrier (kJ/mol) | reaction energy (kJ/mol) | kind |
|---|---|---|---|
| O=C1N=C(O)[C@@H](F)[C@H]1c1ccc(C(F)(F)F)cc1 | 233 ± 5 | 65 ± 5 | [1,3] hydrogen shift |

**CC#C[C@H]1C(=O)NC(=O)[C@@H]1Br**

| product | barrier (kJ/mol) | reaction energy (kJ/mol) | kind |
|---|---|---|---|
| CC#C[C@H]1C(O)=NC(=O)[C@@H]1Br | 230 ± 3 | 66 ± 3 | [1,3] hydrogen shift |
| CC#C[C@H]1C(=O)N=C(O)[C@@H]1Br | 231 ± 3 | 66 ± 3 | [1,3] hydrogen shift |
| CC1=C=CC(=O)N/C(=C\Br)O1 | 314 ± 3 | 185 ± 3 | [3,3] sigmatropic shift |
| CC=C=CC(Br)C(=O)N=C=O | 341 ± 3 | 72 ± 3 |  |
| CC1=C=C2[C@@H](Br)C(=O)N[C@@H]2O1 | 383 ± 3 | 214 ± 3 |  |
| C=C=C=CC(Br)C(=O)NC=O | 389 ± 3 | 160 ± 3 |  |
| CC#CCC(Br)C(=O)N=C=O | 452 ± 3 | 64 ± 3 |  |

**C#CC#CC(O)CO**

| product | barrier (kJ/mol) | reaction energy (kJ/mol) | kind |
|---|---|---|---|
| C#CC=C=CO.C=O | 220 ± 1 | 101 ± 1 | loss of formaldehyde |
| C=C=C=C=C(O)CO | 327 ± 1 | 14 ± 1 | [1,5] hydrogen shift |
| C#C/C=C1/OC1CO | 333 ± 1 | 30 ± 1 |  |
| C#C/C=C1/OCC1O | 333 ± 1 | -25 ± 1 |  |
| C=C=C=C1OC1CO | 334 ± 1 | 71 ± 1 |  |
| C#CC#C.O=CCO | 337 ± 1 | 69 ± 1 |  |
| C=C=C=C1[C@H](O)[C@@H]1O | 344 ± 1 | 75 ± 1 |  |
| C#CC#CC=O.CO | 408 ± 1 | 87 ± 1 | loss of methanol |

**CC1CP1C=S.OC1=CCOP1**

| product | barrier (kJ/mol) | reaction energy (kJ/mol) | kind |
|---|---|---|---|
| C[C@H]1CP1CS[C@@H]1COP=C1O | 35 ± 4 | -114 ± 4 | addition |
| C[C@H]1CP1CS[C@@H]1COPC1=O | 51 ± 4 | -132 ± 4 | addition |